Computed reactions and their energies (electronic energies, gas phase; products apart; closed-shell steps only; machine-learned potential, ±0.6 kcal/mol)

{
  "reactant": "C#CN(C)C(C)C=C=NS",
  "reactions_kcal_mol": [
    {
      "product": "C[C@@H]1[C@H]2/C(=N\\S)[C@H]2[C]N1C",
      "reaction_energy": -3.6
    },
    {
      "product": "C=C=NC.C=CC=C=NS",
      "reaction_energy": 2.6
    },
    {
      "product": "CC1C(=C=NS)C[C]N1C",
      "reaction_energy": -11.3
    }
  ]
}

* * *

{
  "reactant": "N#C/C=C1\\OCC(=O)O1",
  "reactions_kcal_mol": [
    {
      "product": "N#CC=C=O.O=C1CO1",
      "reaction_energy": 49.0
    }
  ]
}

* * *

{
  "reactant": "CSC1(CO)C=CCS1",
  "reactions_kcal_mol": [
    {
      "product": "C=S.OCC1=CCCS1",
      "reaction_energy": 28.1
    },
    {
      "product": "C=O.CSC1=CCCS1",
      "reaction_energy": 21.1,
      "type": "loss of formaldehyde"
    },
    {
      "product": "C=CC(SC)C(=S)CO",
      "reaction_energy": 18.1
    },
    {
      "product": "CS/C(=C/CC=S)CO",
      "reaction_energy": 20.6
    },
    {
      "product": "CS[C@@]12CO[C@@H]1CCS2",
      "reaction_energy": 9.1
    },
    {
      "product": "CS[C@@]12CO[C@@H](CS1)C2",
      "reaction_energy": -3.1
    },
    {
      "product": "C=O.CSC1C=CCS1",
      "reaction_energy": 22.2,
      "type": "loss of formaldehyde"
    }
  ]
}